Calculated reactions (gas phase, no zero-point energy; from a machine-learned potential, ±0.03 eV)

{
  "reactant": "CNCC(=S)CC(N)(S)Br",
  "reactions_ev": [
    {
      "product": "Br.CNCC(=S)CC(N)=S",
      "barrier": 0.38,
      "type": "loss of hydrogen bromide"
    },
    {
      "product": "CNCC(=S)CC(=[NH2+])S.[Br-]",
      "barrier": 0.83,
      "type": "dissociation"
    },
    {
      "product": "CNC[C-]1CC(N)(Br)S[SH+]1",
      "barrier": 1.54
    },
    {
      "product": "CNCC(=S)CC([NH3+])([S-])Br",
      "barrier": 1.6,
      "type": "[1,3] hydrogen shift"
    },
    {
      "product": "CNCC(=S)CC(=N)Br.S",
      "barrier": 2.22,
      "type": "loss of hydrogen sulfide"
    },
    {
      "product": "C=C(S)CC(N)(S)Br.C=N",
      "barrier": 2.35
    }
  ]
}